Calculated reaction path (electronic energies, gas phase; from a machine-learned potential, ±0.6 kcal/mol)

CC(C)(Cl)/N=C1\CCO1 → CC(C)=NC1=CCO1.Cl (loss of hydrogen chloride)

19
reactant, positions in Å
C 2.258 -0.001 -0.847
C 0.958 0.651 -0.413
C 0.740 1.996 -1.082
Cl 1.144 1.007 1.396
N -0.123 -0.214 -0.731
C -0.930 -0.731 0.070
C -1.297 -0.814 1.543
C -2.406 -1.738 1.039
O -1.939 -1.566 -0.333
H 3.098 0.661 -0.648
H 2.405 -0.937 -0.314
H 2.200 -0.210 -1.914
H 1.571 2.662 -0.866
H -0.182 2.448 -0.728
H 0.666 1.838 -2.158
H -0.537 -1.269 2.169
H -1.615 0.127 1.978
H -3.423 -1.372 1.143
H -2.335 -2.780 1.337

19
transition state, 38 kcal/mol above the reactant
C 2.127 0.080 -1.717
C 0.812 0.212 -1.036
C 0.411 1.586 -0.611
Cl 1.388 -0.042 2.443
N 0.131 -0.873 -0.845
C -0.871 -0.890 0.043
C -1.263 -0.226 1.236
C -2.229 -1.388 1.388
O -1.626 -1.977 0.163
H 2.890 0.477 -1.045
H 2.341 -0.957 -1.947
H 2.148 0.686 -2.624
H 0.835 1.755 0.384
H -0.667 1.704 -0.561
H 0.830 2.325 -1.293
H -0.142 -0.273 1.899
H -1.517 0.818 1.332
H -3.281 -1.187 1.219
H -2.065 -2.070 2.215

19
product, +27 kcal/mol relative to the reactant
C 2.007 0.125 -1.898
C 0.810 0.205 -1.008
C 0.413 1.569 -0.528
Cl 1.772 -0.189 2.605
N 0.213 -0.890 -0.702
C -0.848 -0.884 0.161
C -1.467 -0.163 1.132
C -2.388 -1.339 1.295
O -1.625 -2.019 0.239
H 2.870 0.558 -1.392
H 2.216 -0.907 -2.163
H 1.839 0.713 -2.802
H 0.766 1.710 0.496
H -0.670 1.682 -0.526
H 0.861 2.341 -1.148
H 0.614 -0.469 2.119
H -1.389 0.820 1.557
H -3.420 -1.199 0.984
H -2.323 -1.907 2.220

Changing bonds at start, saddle and product (Å; atoms numbered as listed): C2–Cl4 1.85, 3.54, 3.76; C7–H16 1.08, 1.30, 2.32; Cl4–H16 2.93, 1.64, 1.29